Isomers by computed energy, kcal/mol (gas phase, no zero-point energy; best shapes found; machine-learned potential, ±0.5 kcal/mol)

| isomer | energy |
|---|---|
| C=C/C(=C/C)NN | 0.0 |
| CC1CC=C1NN | 4.9 |
| C/C=C1\NNC1C | 6.0 |

| isomer | energy |
|---|---|
| ClBC1CC=CNN1 | 0.0 |
| Cl[BH2-]C1=[NH+]NC=CC1 | 0.8 |
| Cl[BH2-][C@]12C[C@H]1CN=[NH+]2 | 29.2 |